Isomers by computed energy, kJ/mol (gas phase, no zero-point energy; best shapes found)

C=C1C=C(O)C(=O)C1 < CC1=CC(=O)C(=O)C1 < CC1=CC(=O)C(O)=C1 < C/C(C=C=O)=C/C=O < CC1=C=C(O)C(=O)C1
0, 2 ± 1, 34 ± 1, 74 ± 1, 246 ± 1

CC(=O)C(C)CC=N < C[C@H]1C=CN[C@@]1(C)O < C=C1CCNC1(C)O < C/C(O)=C(C)\C=C\N < C/C(O)=C(/C)CC=N
0, 2 ± 2, 22 ± 2, 47 ± 2, 55 ± 2

CC(=S)SCCF < C[C@]1(S)SC[C@@H]1F < CC(=S)C(F)CS
0, 12 ± 2, 20 ± 2

C[C@]12BNC[C@H](N)[C@H]1CC=N2 < CC1(BNCC=N)CCC=N1 < CNB[C@]1(C)N=CC[C@@H]1C=N < C/C1=N/C/C=C\C(N)CNB1 < C=NB[C@]1(C)N=CC[C@@H]1CN
0, 64 ± 3, 66 ± 3, 116 ± 3, 128 ± 3

CC[C@@]1(F)NCN[C@H]1Br < C=N[C@](F)(CC)[C@@H](N)Br < C=N[C@@H](N)[C@@](F)(Br)CC < C=N[C@@](F)(Br)[C@H](N)CC
0, 50 ± 3, 57 ± 3, 66 ± 3

CC1=C(/C=C(\C)C=O)OC1N < CC1=COC1C(=O)/C(C)=C/N < CC1=CO[C@H]1C1=C(C)[C@@H](N)O1
0, 25 ± 3, 129 ± 3